Computed reactions, easiest found (gas phase, electronic energies; products apart; closed-shell steps only; ±3 kJ/mol)

product, barrier, reaction energy (kJ/mol)

From COCC(C)/N=C/N
COCC(C)NC=N	202	-2
N.[C-]#[N+]C(C)COC	370	99

---

From COP(C)OC/C(C)=C/CN
COP(C)OC[C@@H](C)[C@@H]1CN1	342	39
COP1CC(C)(CCN)CO1	369	-78